Lowest calculated barriers found (gas phase, no zero-point energy; reactants and products apart; closed-shell steps only; machine-learned potential)

reactant: C[C@H]1OC(=C=O)[C@@H]1F
product: C[C@H]1C(=O)C(=O)[C@@H]1F
barrier: 1.75 ± 0.09 eV
reaction energy: -1.15 ± 0.02 eV

reactant: C[C@H]1OC(=C=O)[C@@H]1F
product: CC1C=C(C(=O)F)O1
barrier: 2.13 ± 0.02 eV
reaction energy: -1.15 ± 0.02 eV

* * *

reactant: C=C(F)N=O.O[C@H]1C[C@@H]1Br
product: O=CC(Br)CC/C(F)=N\O
barrier: 1.36 ± 0.03 eV
reaction energy: -2.68 ± 0.03 eV

reactant: C=C(F)N=O.O[C@H]1C[C@@H]1Br
product: O/N=C(/F)C[C@H]1[C@H](O)[C@H]1Br
barrier: 2.13 ± 0.03 eV
reaction energy: -1.82 ± 0.03 eV

* * *

reactant: CC1(C#CC#CF)COC1
product: C=C(C)C#CC#CF.C=O
barrier: 2.78 ± 0.03 eV
reaction energy: 0.28 ± 0.03 eV

reactant: CC1(C#CC#CF)COC1
product: FC=C=C=C1CC12COC2
barrier: 3.30 ± 0.03 eV
reaction energy: 0.19 ± 0.03 eV

reactant: CC1(C#CC#CF)COC1
product: C#CC#CF.C=C1COC1
barrier: 4.77 ± 0.03 eV
reaction energy: 1.40 ± 0.03 eV